Isomers by computed energy, kJ/mol (gas phase, no zero-point energy; best shapes found; from a machine-learned potential, ±3 kJ/mol)

| isomer | energy |
|---|---|
| C=C1C[C@@H]2CN[C@H](Cl)[C@H]12 | 0 |
| C#C[C@@H]1[C@H](C)CN[C@@H]1Cl | 32 |
| C=C1[C@@H]2[C@H](C)CN1[C@@H]2Cl | 81 |
| C#C[C@H](CC)[C@@H](Cl)N=C | 104 |

---

| isomer | energy |
|---|---|
| NC1=CCCC1(N)F | 0 |
| NC1=C(N)C(F)CC1 | 18 |
| NC1=C[CH-]CC1([NH3+])F | 268 |

---

| isomer | energy |
|---|---|
| N[C@@H]1CN2CSC(=O)[C@H]12 | 0 |
| NC1CN(S)CC1=C=O | 86 |
| N[C@@H]1CN2CS[C@@H]3O[C@@]132 | 140 |
| NC1C[NH+]2CSC([O-])=C12 | 163 |
| NC1CN(CS)C1=C=O | 169 |

---

| isomer | energy |
|---|---|
| S/C=C\C1=C(Br)CC=NS1 | 0 |
| S=CCC1=C(Br)CC=NS1 | 7 |
| S[C@@H]1C=C2SN=CC[C@@]21Br | 42 |
| S/C=C\C1=C(Br)C=C[N-][SH+]1 | 135 |

---

| isomer | energy |
|---|---|
| C[C@@H]1CC=COC[C@H]1CCl | 0 |
| CC1CCCOC/C1=C/Cl | 15 |
| C=CCOC/C(=C/C)CCl | 85 |

---

| isomer | energy |
|---|---|
| CNCNC(C)=O | 0 |
| CNC/N=C(\C)O | 56 |
| C=NC(C)(O)NC | 87 |